Loss of formaldehyde, calculated barrier and reaction energy (gas phase, electronic energies; products apart; closed-shell steps only; machine-learned potential)

(barrier, reaction energy; kJ/mol)
CSCC(C)(Br)C=O>>C=C(Br)CSC.C=O  343 ± 2  141 ± 2
C=CC(O)OCCl>>C=O.O/C=C/CCl  179 ± 2  70 ± 2
COC(=O)[C@@H]1CC[C@H]1CC(=O)O>>C=O.O=C(O)C[C@@H]1CC[C@H]1[C]O  451 ± 2  363 ± 2
CCC(C)(NC)C(=O)CO>>C=O.CCC(C)(C=O)NC  447 ± 3  110 ± 3
CS(=O)(=O)[C@@H]1CC[C@H]1CCO>>C=O.C[C@@H]1CC[C@H]1S(C)(=O)=O  401 ± 3  77 ± 3
OCOB1C=NCCC1>>C=O.OB1C=NCCC1  215 ± 3  57 ± 3
OCC1CCC1>>C1CCC1.C=O  386 ± 1  86 ± 1
C=CC#C/C=N\OCO>>C=CC#C/C=[NH+]\[O-].C=O  107 ± 3  114 ± 3
CC(=C=C(O)N[SiH3])CO>>C=O.CC#CC(O)N[SiH3]  217 ± 3  102 ± 3
C[C@@H](P)[C@@H](O)C(S)=C=CCO>>C=C=C(S)[C@H](O)[C@@H](C)P.C=O  318 ± 3  81 ± 3
C=CC#C/C=N\OCO>>C=CC1=C=CNO1.C=O  275 ± 3  144 ± 3
N#C[C@@H]1CC[C@@H]1CCO>>C=O.C[C@H]1CC[C@H]1C#N  397 ± 3  78 ± 3
C=CC#C/C=N\OCO>>C=CC#C/C=N\O.C=O  228 ± 3  75 ± 3
C=C(C)CCOOC>>C=C(C)CCO.C=O  170 ± 9  -189 ± 1
OC[C@@H]1CC[C@@H]1Oc1ccccc1>>C=O.c1ccc(OC2CCC2)cc1  405 ± 2  87 ± 2
OCC[C@@H]1CC[C@H]1c1cccs1>>C=O.C[C@@H]1CC[C@H]1c1cccs1  397 ± 4  75 ± 4